Computed reactions and their energies (gas phase, no zero-point energy; reactants and products apart; closed-shell steps only)

product, reaction energy (kJ/mol)

C[SiH2][C@H](S)[C@@H](C)O
C/C=C(\S)[SiH2]C.O	+42 ± 2  (loss of water)
C[C@@H](O)C[Si@@H](C)S	-114 ± 2
C[SiH2][C@@H](O)[C@H](C)S	+22 ± 2
C=CC(S)[SiH2]C.O	+66 ± 2  (loss of water)
CCO.C[SiH2]C=S	+121 ± 2  (loss of ethanol)
CC=O.C[SiH2]CS	+61 ± 2  (loss of acetaldehyde)
C.C[SiH2]C(S)C=O	+46 ± 2  (loss of methane)


COC(N)/N=C(/C)F
C=O.CC(F)/N=C/N	+47 ± 2  (loss of formaldehyde)
COC(C)(F)/N=C\N	-36 ± 2  ([1,3] shift of a group)
C/C(F)=N/C=N.CO	+67 ± 2  (loss of methanol)
C=C(F)NC(N)OC	+46 ± 2  ([1,3] hydrogen shift)


BC=C=CC=C.C#CC(C)Br
B/C=C1\C=CCC(C(C)Br)=C1	-344 ± 3  ([4+2] cycloaddition)
BC=C=CC(C)C=C=C(C)Br	-109 ± 3  (addition)


C=C(N)CC(=C)O
C=C([O-])CC(C)=[NH2+]	+116 ± 2  ([1,5] hydrogen shift)
CC1(O)CC(=N)C1	+20 ± 2
C=C(C)O.C=C=N	+126 ± 2
N[C@]12CC[C@@]1(O)C2	+95 ± 2
N=C1CCC(O)C1	-53 ± 2
C#CO.C=C(C)N	+214 ± 2


C=CC(N)(N)C(N)(O)CC
CC=C(N)N.CCC(N)=O	-29 ± 3
C=CC(N)(N)C(=O)CC.N	+45 ± 3  (loss of ammonia)
C=CC(N)(N)C(=N)CC.O	+59 ± 3  (loss of water)
C=C[C-](N)[NH3+].CCC(=N)O	+287 ± 3


CO[C@]1(OC=O)C[C@H]1C
COC1=CC1C.O=CO	+167 ± 2  (loss of formic acid)
CO[C@@H]1C[C@H]1C.O=C=O	-66 ± 2  (loss of carbon dioxide)
C=CC(C)(OC)OC=O	-33 ± 2
CC1=C(OC=O)C1.CO	+196 ± 2  (loss of methanol)
CC1C=C1OC=O.CO	+203 ± 2  (loss of methanol)
CC1CC1=O.COC=O	+78 ± 2
C[C@@H]1C[C@@]1(O)OCC=O	+31 ± 2


CCC1=C(O)ON(C)CC1
C=C(CC)C(=O)O.C=NC	-100 ± 3  (retro-[4+2] cycloaddition)
CCC(=C=O)CCN(C)O	+58 ± 3
C.C=C1CCN(C)OC1=O	+7 ± 3  (loss of methane)


C=C(F)Cl.FC1CC=C1Cl
F[C@H]1C=C[C@@]1(Cl)C[C@H](F)Cl	-123 ± 3  (addition)
C[C@](F)(Cl)[C@@]1(Cl)C=C[C@H]1F	-124 ± 3  (addition)
C[C@](F)(Cl)[C@]1(Cl)C=C[C@@H]1F	-120 ± 3  (addition)
C[C@](F)(Cl)[C@]1(Cl)C=C[C@H]1F	-122 ± 3  (addition)
FC(F)(Cl)CC1CC=C1Cl	-154 ± 3